Loss of formaldehyde: 10 computed examples (electronic energies, gas phase; products apart; closed-shell steps only)

(barrier, reaction energy; eV)
C/C(Cl)=C(\S)CN(C)CO | C=O.CNC/C(S)=C(/C)Cl | 1.76 ± 0.03 | 0.72 ± 0.03
FCOC(F)(F)F | C=O.FC(F)(F)F | 4.44 ± 0.02 | 0.61 ± 0.02
C#CC(C=O)OC | C#C/C=C/O.C=O | 2.44 ± 0.01 | 0.44 ± 0.01
CC(CC(O)=S)NCO | C=O.CC(N)CC(O)=S | 1.83 ± 0.03 | 0.66 ± 0.03
C=C(C(C)C)C(C)N=C=CO | C=O.[C-]#[N+]C(C)C(=C)C(C)C | 2.81 ± 0.03 | 0.19 ± 0.03
C#CO[C@@](C)(OC)[C@H](C)CC | C#CO[C@H](C)[C@H](C)CC.C=O | 4.26 ± 0.09 | 0.76 ± 0.02
CC#C/C(=C/C)OCO | C=O.CC#CC(=O)CC | 1.63 ± 0.02 | 0.30 ± 0.02
NC1CC/C1=C/OCO | C=O.NC1CC/C1=C/O | 2.09 ± 0.03 | 0.50 ± 0.03
C=C(/C=C/Cl)OC | C=C=CCCl.C=O | 2.99 ± 0.02 | 1.30 ± 0.02
NC1CC/C1=C/OCO | C=O.N[C@@H]1CC[C@@H]1C=O | 1.52 ± 0.03 | 0.26 ± 0.03